Reactions found by calculation (gas phase, electronic energies; reactants and products apart)

CCN=[C:1]=[S:2].[SH2:3] → CCN=[C:1]([SH:2])[SH:3] (addition): broken S3–H4; formed C1–S3, S2–H4; activation energy 35.0 ± 0.5 kcal/mol, reaction energy -1.3 ± 0.4 kcal/mol

CC[N:1]=[C:2]=S.[SH2:3] → CC[NH:1][C:2](=S)[SH:3] (addition): broken S3–H4; formed N1–H4, C2–S3; activation energy 38.4 ± 0.4 kcal/mol, reaction energy -13.6 ± 0.4 kcal/mol

* * *

CC(=O)CC[N:1]=[C:2]=S.O[BH2:3] → CC(=O)CC[N:1]([CH:2]=S)[BH:3]O (addition): broken B3–H4; formed N1–B3, C2–H4; activation energy 13.1 ± 0.7 kcal/mol, reaction energy -46.7 ± 0.7 kcal/mol

CC(=O)CCN=[C:1]=[S:2].O[BH2:3] → CC(=O)CC/N=[CH:1]/[S:2][BH:3]O (addition): broken B3–H4; formed C1–H4, S2–B3; activation energy 20.6 ± 0.7 kcal/mol, reaction energy -33.8 ± 0.7 kcal/mol

B[OH:3].C[C:1](CCN=C=S)=[O:2] → B[O:3][C:1](C)(CCN=C=S)[OH:2] (addition): broken O3–H4; formed C1–O3, O2–H4; activation energy 36.9 ± 0.7 kcal/mol, reaction energy -8.1 ± 0.7 kcal/mol

CC(C[CH2:1]N=C=S)=[O:2].O[BH2:3] → CC1=[O+:2][BH-:3](O)[CH:1](N=C=S)C1.[H:4][H:5] (exchange): broken C1–H4, B3–H5; formed C1–B3, O2–B3, H4–H5; activation energy 41.5 ± 0.7 kcal/mol, reaction energy -0.3 ± 0.7 kcal/mol

B[OH:3].CC(=O)CCN=[C:1]=[S:2] → B[O:3]/[C:1](=N\CCC(C)=O)[SH:2] (addition): broken O3–H4; formed C1–O3, S2–H4; activation energy 44.1 ± 0.7 kcal/mol, reaction energy 4.8 ± 0.7 kcal/mol

* * *

C[N:1]=[C:2]=S.[BH2:3][OH:4] → C[N:1]1[C:2](=S)[OH+:4][BH2-:3]1 ([2+2] cycloaddition): formed N1–B3, C2–O4; activation energy 13.0 ± 0.4 kcal/mol, reaction energy 6.3 ± 0.4 kcal/mol

C[N:1]=[C:2]=S.O[BH2:3] → C[N:1]([CH:2]=S)[BH:3]O (addition): broken B3–H4; formed N1–B3, C2–H4; activation energy 13.6 ± 0.5 kcal/mol, reaction energy -46.6 ± 0.4 kcal/mol

CN=[C:1]=[S:2].O[BH2:3] → C/N=[CH:1]/[S:2][BH:3]O (addition): broken B3–H4; formed C1–H4, S2–B3; activation energy 21.4 ± 0.4 kcal/mol, reaction energy -33.6 ± 0.4 kcal/mol

CN=[C:1]=[S:2].[BH2:3][OH:4] → C/N=[C:1]1/[S:2][BH2-:3][OH+:4]1 ([2+2] cycloaddition): formed C1–O4, S2–B3; activation energy 24.8 ± 0.4 kcal/mol, reaction energy 22.5 ± 0.4 kcal/mol

O[BH2:2].S=C=N[CH3:1] → O[BH:2][CH2:1]N=C=S.[H:3][H:4] (exchange): broken C1–H3, B2–H4; formed C1–B2, H3–H4; activation energy 44.0 ± 0.4 kcal/mol, reaction energy 1.1 ± 0.4 kcal/mol

B[OH:3].CN=[C:1]=[S:2] → B[O:3]/[C:1](=N\C)[SH:2] (addition): broken O3–H4; formed C1–O3, S2–H4; activation energy 45.4 ± 0.4 kcal/mol, reaction energy 5.3 ± 0.4 kcal/mol

* * *

COCC[N:1]=[C:2]=S.O[BH2:3] → COCC[N:1]([CH:2]=S)[BH:3]O (addition): broken B3–H4; formed N1–B3, C2–H4; activation energy 15.7 ± 0.7 kcal/mol, reaction energy -44.9 ± 0.6 kcal/mol

COC[CH2:1]N=C=S.O[BH2:2] → COC[CH:1](N=C=S)[BH:2]O.[H:3][H:4] (exchange): broken C1–H3, B2–H4; formed C1–B2, H3–H4; activation energy 45.1 ± 0.6 kcal/mol, reaction energy 0.7 ± 0.6 kcal/mol

O[BH2:2].S=C=NCCO[CH3:1] → O[BH:2][CH2:1]OCCN=C=S.[H:3][H:4] (exchange): broken C1–H3, B2–H4; formed C1–B2, H3–H4; activation energy 48.7 ± 0.6 kcal/mol, reaction energy 3.0 ± 0.6 kcal/mol

* * *

CC[N:1]=[C:2]=S.O[BH2:3] → CC[N:1]([CH:2]=S)[BH:3]O (addition): broken B3–H4; formed N1–B3, C2–H4; activation energy 14.2 ± 0.5 kcal/mol, reaction energy -45.7 ± 0.5 kcal/mol

CCN=[C:1]=[S:2].O[BH2:3] → CC/N=[CH:1]/[S:2][BH:3]O (addition): broken B3–H4; formed C1–H4, S2–B3; activation energy 21.3 ± 0.5 kcal/mol, reaction energy -33.2 ± 0.5 kcal/mol

C[CH2:1]N=C=S.O[BH2:2] → C[CH:1](N=C=S)[BH:2]O.[H:3][H:4] (exchange): broken C1–H3, B2–H4; formed C1–B2, H3–H4; activation energy 44.4 ± 0.5 kcal/mol, reaction energy 4.0 ± 0.5 kcal/mol

B[OH:3].CCN=[C:1]=[S:2] → B[O:3]/[C:1](=N\CC)[SH:2] (addition): broken O3–H4; formed C1–O3, S2–H4; activation energy 45.4 ± 0.5 kcal/mol, reaction energy 5.9 ± 0.5 kcal/mol

* * *

N#Cc1c[cH:1]c(CN=C=S)c[cH:2]1.O[BH2:3] → N#CC1=C[CH2:1]C(CN=C=S)=C[CH:2]1[BH:3]O (addition): broken B3–H4; formed C1–H4, C2–B3; activation energy 44.6 ± 1.0 kcal/mol, reaction energy -2.1 ± 1.0 kcal/mol

B[OH:3].N#Cc1ccc(CN=[C:1]=[S:2])cc1 → B[O:3]/[C:1](=N\Cc1ccc(C#N)cc1)[SH:2] (addition): broken O3–H4; formed C1–O3, S2–H4; activation energy 45.0 ± 1.0 kcal/mol, reaction energy 4.9 ± 1.0 kcal/mol

N#C[c:2]1cc[c:1](CN=C=S)cc1.O[BH2:3] → N#C[C@@H:2]1C=C[C@@:1](CN=C=S)([BH:3]O)C=C1 (addition): broken B3–H4; formed C1–B3, C2–H4; activation energy 48.8 ± 1.0 kcal/mol, reaction energy 3.6 ± 1.0 kcal/mol

B[OH:3].S=C=NCc1ccc([C:1]#[N:2])cc1 → B[O:3][C:1](c1ccc(CN=C=S)cc1)=[NH:2] (addition): broken O3–H4; formed C1–O3, N2–H4; activation energy 52.0 ± 1.0 kcal/mol, reaction energy -4.4 ± 1.0 kcal/mol

B[OH:3].N#Cc1ccc(CN=C=S)[cH:1][cH:2]1 → B[O:3][CH:1]1C(CN=C=S)=CC=C(C#N)[CH2:2]1 (addition): broken O3–H4; formed C1–O3, C2–H4; activation energy 67.4 ± 1.0 kcal/mol, reaction energy 16.3 ± 1.0 kcal/mol

B[OH:3].N#Cc1cc[c:1](CN=C=S)[cH:2]c1 → B[O:3][C@H:2]1C=C(C#N)C=C[C@@H:1]1CN=C=S (addition): broken O3–H4; formed C1–H4, C2–O3; activation energy 69.9 ± 1.0 kcal/mol, reaction energy 20.3 ± 1.0 kcal/mol

* * *

FC(F)(F)OC[N:1]=[C:2]=S.[BH2:3][OH:4] → FC(F)(F)OC[N:1]1[C:2](=S)[OH+:4][BH2-:3]1 ([2+2] cycloaddition): formed N1–B3, C2–O4; activation energy 15.5 ± 0.8 kcal/mol, reaction energy 5.7 ± 0.8 kcal/mol

FC(F)(F)OC[N:1]=[C:2]=S.O[BH2:3] → O[BH:3][N:1](COC(F)(F)F)[CH:2]=S (addition): broken B3–H4; formed N1–B3, C2–H4; activation energy 16.8 ± 0.8 kcal/mol, reaction energy -46.3 ± 0.8 kcal/mol

FC(F)(F)OCN=[C:1]=[S:2].O[BH2:3] → O[BH:3][S:2]/[CH:1]=N/COC(F)(F)F (addition): broken B3–H4; formed C1–H4, S2–B3; activation energy 21.9 ± 0.8 kcal/mol, reaction energy -34.5 ± 0.8 kcal/mol

FC(F)(F)OCN=[C:1]=[S:2].[BH2:3][OH:4] → FC(F)(F)OC/N=[C:1]1/[S:2][BH2-:3][OH+:4]1 ([2+2] cycloaddition): formed C1–O4, S2–B3; activation energy 26.2 ± 0.8 kcal/mol, reaction energy 21.9 ± 0.8 kcal/mol

* * *

S=[C:2]=[N:1]CBr.[BH2:3][OH:4] → S=[C:2]1[N:1](CBr)[BH2-:3][OH+:4]1 ([2+2] cycloaddition): formed N1–B3, C2–O4; activation energy 13.4 ± 0.5 kcal/mol, reaction energy 5.1 ± 0.5 kcal/mol

O[BH2:3].S=[C:2]=[N:1]CBr → O[BH:3][N:1](CBr)[CH:2]=S (addition): broken B3–H4; formed N1–B3, C2–H4; activation energy 14.1 ± 0.5 kcal/mol, reaction energy -47.9 ± 0.5 kcal/mol

B[OH:3].BrCN=[C:1]=[S:2] → B[O:3]/[C:1](=N\CBr)[SH:2] (addition): broken O3–H4; formed C1–O3, S2–H4; activation energy 46.0 ± 0.5 kcal/mol, reaction energy 1.8 ± 0.5 kcal/mol